[1,3] hydrogen shift, calculated barrier and reaction energy (electronic energies, gas phase; closed-shell steps only; ±0.6 kcal/mol)

barrier, reaction energy in kcal/mol
- CC(C)/N=C/S → CC(C)NC=S: 28, -11
- C=C/N=C(/O)C(=C)F → C=CNC(=O)C(=C)F: 31, -17
- C=C1C(O)=NCCC1C → C=C1C(=O)NCCC1C: 34, -9
- C[C@@H]1SN(S)C[C@@H]1N → CC1[SH+]N([S-])CC1N: 40, +37
- C=C(C)C(=O)C1=NNC1S → C=C(C)C(=O)[C@@H]1N=[NH+][C@H]1[S-]: 47, +28
- SN1CCNNS1 → [S-]N1CCNN[SH+]1: 50, +49
- C=C(S)C#C/N=N/CC → CC/N=N/C#CC(C)=S: 55, -4
- O=C(/C=C/O)OCBr → O=CCC(=O)OCBr: 60, -1
- CC1=NCC([SiH3])SN1S → C=C1NCC([SiH3])SN1S: 62, +10
- O=C(O)C[SiH2]Cl → OC(O)=C[SiH2]Cl: 65, +21
- CNC(=O)C(O)SC → CN/C(O)=C(\O)SC: 69, +24
- C=C(C)COC(=O)/C=C\OC(F)(F)F → C=C(C)COC(O)=C=COC(F)(F)F: 71, +40
- O=CCOC(=O)/C=C/B(O)O → O=C(/C=C/B(O)O)O/C=C/O: 71, +9
- BCC(=O)CCC → BC/C(O)=C/CC: 73, +10
- CS/C=C/C(=O)OCC(C)(C)C → CSC=C=C(O)OCC(C)(C)C: 74, +41
- CC1=C[C@@H](N)N(C)O[C@H]1C → CC1=[C-][C@@H]([NH3+])N(C)O[C@H]1C: 74, +72
- CC#CCOC(=O)/C=C/C(F)(F)F → CC#CCOC(O)=C=CC(F)(F)F: 75, +42
- CS/C=C/C(=O)OCCCl → CSC=C=C(O)OCCCl: 76, +42
- O=C(/C=C/C1CC1)OCBr → OC(=C=CC1CC1)OCBr: 76, +44
- C=CC(=O)OCOC → C=C=C(O)OCOC: 77, +44
- NC/C=C/C(=O)OCCl → NCC=C=C(O)OCCl: 77, +42
- CC#CCOC(=O)/C=C/CN → CC#CCOC(O)=C=CCN: 78, +44
- C=CC(=O)OCc1ccncc1 → C=C=C(O)OCc1ccncc1: 78, +44
- C=CC(=O)OCCF → C=C=C(O)OCCF: 78, +44
- O=C1C[C@@H]2CNC[C@H]1C2 → OC1=C[C@@H]2CNC[C@H]1C2: 83, +19